Calculated reactions (gas phase, electronic energies; relative to separate molecules; closed-shell steps only; machine-learned potential)

**C=C[C@H](C)[C@@H](CC)NC**
- CC[C@@H]1[C@@H](C)[C@H](C)N1C: Ea = 66.2 ± 0.6 kcal/mol
- C=CC(C)/C=N/C.CC: Ea = 104.7 ± 0.6 kcal/mol
- C=CC(C)/C=N\C.CC: Ea = 105.1 ± 0.6 kcal/mol
- CNC1[C@@H](C)CC[C@@H]1C: Ea = 109.0 ± 0.7 kcal/mol
**C/C(O)=N/C(C)(N)C(=N)N=N**
- CC(=O)/N=C(/C)C(=N)N=N.N: Ea = 21.9 ± 0.8 kcal/mol
- CC(=N)/N=C(/C)O.N=C=NN: Ea = 48.4 ± 0.8 kcal/mol
- C/C(N)=N/C(C)O.N#CN=N: Ea = 67.8 ± 0.8 kcal/mol
**C=C(C)C(=C=O)PC(C)CC**
- CCC(C)P1C(=O)C1=C(C)C: Ea = 46.4 ± 0.8 kcal/mol
- C=C(C)/C(C=O)=P/C(C)CC: Ea = 50.9 ± 0.8 kcal/mol
- C=C(C)[C@H]1C(=O)P1[C@H](C)CC: Ea = 56.5 ± 0.8 kcal/mol
- C.C=C(C)C(=C=O)/P=C/CC: Ea = 89.7 ± 2.2 kcal/mol
- CC[C@H]1CC[C@H](C)C(=C=O)P1: Ea = 107.8 ± 0.8 kcal/mol
**B1OC=CO1**
- B=O.C=C=O: Ea = 102.3 ± 0.3 kcal/mol
- C=COB=O: Ea = 111.4 ± 0.4 kcal/mol
**C=C=C1CSC1.C=CCN(C)F**
- C=C(C1=CSC1)C(C)CN(C)F: Ea = 33.6 ± 0.9 kcal/mol
**C[SiH2]C(O)S.NCC1=CCS1**
- C[SiH2][C@H](S)O[C@@]1(CN)CCS1: Ea = 46.8 ± 0.8 kcal/mol
- C[SiH2][C@H](O)S[C@@H]1CS[C@H]1CN: Ea = 58.4 ± 0.8 kcal/mol